[R]C=C=C with hydroxyborane (addition): computed barriers for 6 substituents R (gas phase, no zero-point energy; relative to separate molecules; lowest routes found)

R = chloromethyl: BO.C=C=CCCl → C/C(BO)=C\CCl

| R | barrier (eV) | reaction energy (eV) |
|---|---|---|
| acetoxy | 0.66 ± 0.03 | -2.47 ± 0.03 |
| benzyl | 0.75 ± 0.04 | -2.12 ± 0.04 |
| chloromethyl | 0.79 ± 0.02 | -2.05 ± 0.02 |
| H | 0.79 ± 0.02 | -2.13 ± 0.02 |
| difluoromethyl | 0.81 ± 0.02 | -2.10 ± 0.02 |
| methylthio | 0.84 ± 0.02 | -2.12 ± 0.02 |